Computed reactions, easiest found (gas phase, electronic energies; reactants and products apart; machine-learned potential, ±0.8 kcal/mol)

From C=CO.COC(=O)OCCN

| product | barrier (kcal/mol) | reaction energy (kcal/mol) |
|---|---|---|
| COC(O)(CC=O)OCCN | 30.6 | -1.1 |
| C=COC(O)(OC)OCCN | 38.9 | 7.8 |


From C=P.COC(=O)OCP(C)C

| product | barrier (kcal/mol) | reaction energy (kcal/mol) |
|---|---|---|
| COC(=O)CPOCP(C)C | 40.7 | -28.4 |
| COCPC(=O)OCP(C)C | 50.0 | -8.0 |
| C=POC(OC)OCP(C)C | 50.2 | -3.8 |
| COC(=O)PCOCP(C)C | 51.0 | -8.4 |
| C=POC.CP(C)COC=O | 57.9 | -4.3 |
| C=PC(O)(OC)OCP(C)C | 58.8 | 11.3 |
| CCPOC(=O)OCP(C)C | 61.9 | -41.9 |